Isomers, calculated energies in kcal/mol (electronic energies, gas phase; best shapes found; ±0.8 kcal/mol)

| isomer | energy |
|---|---|
| C/N=C/C(=N)/C(=N\O)C(O)F | 0.0 |
| CN1CC(=N)/C(=N\O)C(F)O1 | 27.6 |
| CN1CC(N)=C(N=O)C(F)O1 | 32.5 |
| CN1CC(=N)/C(=[NH+]\[O-])C(F)O1 | 37.5 |